Easiest calculated reactions found for CC(=O)N/C=C/O, by partner (electronic energies, gas phase; relative to separate molecules; closed-shell steps only; from a machine-learned potential, ±0.8 kcal/mol)

- pyridine → CC(=O)N[C@H](C=O)[C@@H]1CC=CC=N1 (barrier 40.0 kcal/mol, reaction energy -4.7 kcal/mol)
- water → CC(=O)NCC(O)O (barrier 49.5 kcal/mol, reaction energy -23.2 kcal/mol)
- furan → C[C@]1(N/C=C/O)O[C@H]2C=C[C@@H]1O2 (barrier 43.6 kcal/mol, reaction energy 22.9 kcal/mol)
- hydrogen bromide → C[C@H](O)/N=C\[C@@H](O)Br (barrier 69.5 kcal/mol, reaction energy 7.4 kcal/mol)
- N,N-dimethylvinylamine → CC(=O)/N=C/[C@H](O)[C@@H](C)N(C)C (barrier 21.1 kcal/mol, reaction energy -15.5 kcal/mol)
- hydroxylamine → CC(=O)NCC(O)ON (barrier 49.4 kcal/mol, reaction energy -25.4 kcal/mol)